Loss of hydrogen bromide, calculated (electronic energies, gas phase; closed-shell steps only; machine-learned potential)

(barrier; kcal/mol)
CCC1(Br)NSCS1 | Br.CCC1=NSCS1 | 12.2 ± 0.6
NSC(O)Br | Br.NSC=O | 22.1 ± 0.4
O/C(F)=N\P1OCNC1Br | Br.O/C(F)=N\P1C=NCO1 | 27.4 ± 0.7
CO[C@@H](Br)C[C@@H](C)[SiH3] | Br.CO/C=C/C(C)[SiH3] | 39.3 ± 0.6
C[C@@]1(Br)C=CC[C@H]1Cl | Br.CC1=C(Cl)CC=C1 | 40.0 ± 0.6
N[C@@H]1N[C@]1(Br)SC(=O)N=S | Br.NC1N=C1SC(=O)N=S | 41.2 ± 2.1
CCC(Br)(Br)CC | Br.C/C=C(/Br)CC | 49.1 ± 0.5
CC(Br)C1=NCCC1 | Br.C/C=C1/CCC=N1 | 56.7 ± 0.6
CC(Br)C1=NC1 | Br.C/C=C1C=N\1 | 59.3 ± 2.0
CS/C(Br)=C(\C)O | Br.CSC(C)=C=O | 63.3 ± 0.6
NCNCN=C=C(Br)CO | Br.NCN/C=N\C#CCO | 64.7 ± 0.7
COS(=O)(=O)OCBr | Br.O=S1(=O)OCCO1 | 83.3 ± 0.6